Computed reactions, easiest found (gas phase, no zero-point energy; reactants and products apart; closed-shell steps only; machine-learned potential)

Start: CNC(C)(C)P(C)O

| product | barrier (kcal/mol) | reaction energy (kcal/mol) | kind |
|---|---|---|---|
| C=PC(C)(C)NC.O | 63.7 ± 0.6 | 37.2 ± 0.6 | loss of water |
| C.C[NH+]1P([O-])C1(C)C | 67.3 ± 0.6 | 12.0 ± 0.6 | loss of methane |
| C.C/N=C(/C)P(C)O | 100.8 ± 0.6 | 13.2 ± 0.6 | loss of methane |

Start: OCC1(C=S)CCCNOC1

| product | barrier (kcal/mol) | reaction energy (kcal/mol) | kind |
|---|---|---|---|
| N=CCCC(C=S)(CO)CO | 61.9 ± 0.8 | -27.0 ± 0.8 |  |
| NCCCC(C=O)(C=S)CO | 62.2 ± 2.1 | -30.5 ± 0.8 |  |
| C=CCNOC/C(=C/S)CO | 64.0 ± 0.8 | 20.1 ± 0.8 |  |
| C1CNOCC2(C1)COSC2 | 72.9 ± 0.8 | 0.3 ± 0.8 |  |
| OC[C@@]1(C=S)CCCN[C@@H]1O | 82.6 ± 2.1 | -46.0 ± 0.8 |  |

Start: N=CSO.SC1C=COC1

| product | barrier (kcal/mol) | reaction energy (kcal/mol) | kind |
|---|---|---|---|
| N=CSO[C@@H]1C[C@@H](S)CO1 | 33.5 ± 0.8 | -17.5 ± 0.7 | addition |
| N[C@@H](SO)S[C@H]1C=COC1 | 37.5 ± 0.8 | -14.2 ± 0.7 | addition |
| N[C@@H](SO)[C@@H]1C=C(S)CO1 | 40.7 ± 0.7 | -15.6 ± 0.7 | addition |
| OSCNC1C=C(S)CO1 | 45.7 ± 0.7 | -11.4 ± 0.7 | addition |

Start: C#CCN(CC)C(C)=O

| product | barrier (kcal/mol) | reaction energy (kcal/mol) | kind |
|---|---|---|---|
| C/C=N/C(C)=O.C=C=C | 54.0 ± 0.6 | 18.4 ± 0.6 |  |
| C=C=CO/C(C)=N\CC | 58.9 ± 0.6 | 21.6 ± 0.6 | [3,3] sigmatropic shift |
| C=C1CCN(C(C)=O)C1 | 82.7 ± 2.1 | -31.5 ± 0.6 |  |
| C#CC/N=C/C.CC=O | 85.1 ± 0.6 | 34.5 ± 0.6 | loss of acetaldehyde |
| C#CCNC(C)=O.C=C | 87.8 ± 0.6 | 20.6 ± 0.6 | loss of ethylene |
| CCN1C=C=CC1(C)O | 92.6 ± 0.7 | 38.5 ± 0.6 |  |

Start: C[Si@@H](C=O)C(=O)[C@H](O)F

| product | barrier (kcal/mol) | reaction energy (kcal/mol) | kind |
|---|---|---|---|
| C[Si@@H]1C(=O)[C@@H](F)O[C@@H]1O | 45.3 ± 0.6 | 0.3 ± 0.6 |  |
| C[SiH](C=O)C(=O)C=O.F | 52.9 ± 0.6 | 14.0 ± 0.6 | loss of hydrogen fluoride |
| C/[Si](=C/O)C(=O)C(O)F | 58.8 ± 0.6 | 19.9 ± 0.6 | [1,3] hydrogen shift |
| C[SiH2]C=O.O=CF.[C-]#[O+] | 60.3 ± 0.6 | 12.2 ± 0.6 |  |
| C/[Si](C=O)=C(\O)C(O)F | 62.5 ± 0.6 | 26.9 ± 0.7 | [1,3] hydrogen shift |
| C[SiH](C=O)C=O.O=CF | 96.4 ± 0.6 | 16.1 ± 0.6 |  |

Start: CNC(C#CS)C[SiH2]C

| product | barrier (kcal/mol) | reaction energy (kcal/mol) | kind |
|---|---|---|---|
| C=N.C[SiH2]CC=C=CS | 45.6 ± 0.7 | 16.0 ± 0.6 |  |
| CNC(C=C=S)C[SiH2]C | 48.1 ± 0.6 | -12.1 ± 0.6 |  |
| C#CS.C/N=C\C[SiH2]C | 61.0 ± 0.6 | 21.5 ± 0.6 |  |
| C=[SiH]C.CNC=C=CS | 63.7 ± 0.7 | 39.8 ± 0.6 |  |

Start: CC(C)C/C(O)=C1\CNC1=S

| product | barrier (kcal/mol) | reaction energy (kcal/mol) | kind |
|---|---|---|---|
| CC(C)C/C(O)=C1\CN=C1S | 53.0 ± 0.8 | 19.4 ± 0.8 | [1,3] hydrogen shift |
| CC(C)CC(O)C(=C=S)C=N | 97.7 ± 0.9 | 13.7 ± 0.8 |  |

Start: CC(F)=C=CCOCBr

| product | barrier (kcal/mol) | reaction energy (kcal/mol) | kind |
|---|---|---|---|
| C=C/C=C(\C)F.O=CBr | 42.3 ± 0.6 | -16.1 ± 0.7 |  |
| Br.C=C(F)C1=CCOC1 | 50.1 ± 0.9 | -13.0 ± 0.7 | loss of hydrogen bromide |
| C=C/C(OCBr)=C(/C)F | 63.3 ± 0.7 | -17.6 ± 0.7 | [1,3] shift of a group |
| C=C=C=CCOCBr.F | 71.3 ± 0.7 | 20.9 ± 0.7 | loss of hydrogen fluoride |
| C=C=C=C(C)F.OCBr | 79.7 ± 0.6 | 21.5 ± 0.7 |  |